Calculated relative energies of isomers, kcal/mol (gas phase, no zero-point energy; best shapes found; from a machine-learned potential, ±0.5 kcal/mol)

CC(=O)/C=C/CCO  0
O=C/C=C\CCCO  8
O=CC/C=C/CCO  9
OC/C=C\C=C/CO  21
OCC/C=C/C1CO1  29
C1C[C@H](C[C@@H]2CO2)O1  39

O=C1C=C(Cl)C(=O)C1  0
C=C1C=C(Cl)C(=O)O1  3
O=C1CC=C(Cl)C1=O  9
O=C=C(Cl)C1CC1=O  57